Isomers by computed energy, kcal/mol (electronic energies, gas phase; best shapes found; from a machine-learned potential, ±0.6 kcal/mol)

| isomer | energy |
|---|---|
| C=C=NC(Cl)(Cl)C=C | 0.0 |
| C#C/N=C(/Cl)C(C)Cl | 2.1 |
| C#CNC(Cl)(Cl)C=C | 14.7 |
| C#CN1C(C)C1(Cl)Cl | 25.5 |